Lowest calculated barriers found (electronic energies, gas phase; products apart; closed-shell steps only; ±0.6 kcal/mol)

{
 "reactant": "C[C@H]1N[C@]2(C)PC1=N[C@@H](S)S2",
 "reactions_kcal_mol": [
  {
   "product": "C=C1NC(C)/C(=N/C(S)S)P1",
   "reaction_energy": -13,
   "barrier": 27
  },
  {
   "product": "CC(=S)NC(C)C(=P)/N=C\\S",
   "reaction_energy": -20,
   "barrier": 33
  },
  {
   "product": "CC1=NC(C)/C(=N/C(S)S)P1",
   "reaction_energy": -22,
   "barrier": 38
  },
  {
   "product": "C[C@H]1N[C@@](C)(S)P/C1=N\\C=S",
   "reaction_energy": -20,
   "barrier": 43
  },
  {
   "product": "C[C@H]1[NH2+][C@]2(C)P=C1[N-][C@@H](S)S2",
   "reaction_energy": 29,
   "barrier": 47,
   "type": "hydrogen shift"
  },
  {
   "product": "C/C=C1\\N=C(S)SC(C)(N)P1",
   "reaction_energy": -29,
   "barrier": 56
  }
 ]
}

{
 "reactant": "COC(Cl)CO",
 "reactions_kcal_mol": [
  {
   "product": "COC1CO1.Cl",
   "reaction_energy": 31,
   "barrier": 43,
   "type": "loss of hydrogen chloride"
  },
  {
   "product": "CO/C=C\\O.Cl",
   "reaction_energy": 19,
   "barrier": 44,
   "type": "loss of hydrogen chloride"
  },
  {
   "product": "COCC=O.Cl",
   "reaction_energy": 15,
   "barrier": 52,
   "type": "loss of hydrogen chloride"
  },
  {
   "product": "CCl.O=CCO",
   "reaction_energy": 9,
   "barrier": 78,
   "type": "loss of chloromethane"
  },
  {
   "product": "C=C(Cl)OC.O",
   "reaction_energy": 14,
   "barrier": 80,
   "type": "loss of water"
  },
  {
   "product": "C=O.COCCl",
   "reaction_energy": 24,
   "barrier": 107,
   "type": "loss of formaldehyde"
  }
 ]
}

{
 "reactant": "CBO/C(C)=N/C=N",
 "reactions_kcal_mol": [
  {
   "product": "C=C(/N=C\\N)OBC",
   "reaction_energy": 3,
   "barrier": 50,
   "type": "[1,5] hydrogen shift"
  }
 ]
}

{
 "reactant": "C=C(N)C(C)(C)C(N)(O)F",
 "reactions_kcal_mol": [
  {
   "product": "C=C(N)C(C)(C)C(N)=O.F",
   "reaction_energy": -1,
   "barrier": 25,
   "type": "loss of hydrogen fluoride"
  },
  {
   "product": "CC1(C)[C@](C)(N)O[C@@]1(N)F",
   "reaction_energy": 2,
   "barrier": 35
  },
  {
   "product": "CC1(C)[C@](C)(N)N[C@@]1(O)F",
   "reaction_energy": 6,
   "barrier": 50
  },
  {
   "product": "C=C(N)C(C)(C)C(=N)F.O",
   "reaction_energy": 17,
   "barrier": 64,
   "type": "loss of water"
  },
  {
   "product": "C=C(N)C(C)C.N=C(O)F",
   "reaction_energy": 19,
   "barrier": 102
  }
 ]
}

{
 "reactant": "C=CCN1COC1OCC",
 "reactions_kcal_mol": [
  {
   "product": "C=CC/N=C/OCC.C=O",
   "reaction_energy": 1,
   "barrier": 41,
   "type": "retro-[2+2] cycloaddition"
  },
  {
   "product": "C=CCN=C.CCOC=O",
   "reaction_energy": -11,
   "barrier": 42,
   "type": "retro-[2+2] cycloaddition"
  },
  {
   "product": "C=C.C=CCN1COC1O",
   "reaction_energy": 15,
   "barrier": 70,
   "type": "loss of ethylene"
  }
 ]
}

{
 "reactant": "CC1=NC(C)N=N[C]1",
 "reactions_kcal_mol": [
  {
   "product": "C/C=N\\C(C)=C=[N+]=[N-]",
   "reaction_energy": -21,
   "barrier": 9,
   "type": "ring opening"
  },
  {
   "product": "CC#N.[C-]#[N+]/N=C\\C",
   "reaction_energy": -19,
   "barrier": 14,
   "type": "retro-[4+2] cycloaddition"
  },
  {
   "product": "CC(=N)/N=C(/C)C#N",
   "reaction_energy": -70,
   "barrier": 46
  },
  {
   "product": "CC1=C=NN=C(C)N1",
   "reaction_energy": -15,
   "barrier": 54,
   "type": "[1,6] hydrogen shift"
  },
  {
   "product": "CC1=C=NN(C)C=N1",
   "reaction_energy": -10,
   "barrier": 62,
   "type": "[1,6] shift of a group"
  }
 ]
}

{
 "reactant": "CCSN/C(C)=C/Cl",
 "reactions_kcal_mol": [
  {
   "product": "CC(=N)CCl.CC=S",
   "reaction_energy": 8,
   "barrier": 40
  },
  {
   "product": "CCC(Cl)/C(C)=[NH+]\\[S-]",
   "reaction_energy": -3,
   "barrier": 53,
   "type": "[1,4] shift of a group"
  }
 ]
}

{
 "reactant": "C/C=C/C(Br)C=S",
 "reactions_kcal_mol": [
  {
   "product": "C[C@H]1C=C[C@H](Br)S1",
   "reaction_energy": -19,
   "barrier": 30
  },
  {
   "product": "C/C=C/[C@H]1S[C@H]1Br",
   "reaction_energy": -1,
   "barrier": 34
  },
  {
   "product": "C=C[C@H]1[C@@H](S)[C@@H]1Br",
   "reaction_energy": 11,
   "barrier": 41
  },
  {
   "product": "CC1C=C(Br)CS1",
   "reaction_energy": -18,
   "barrier": 46
  },
  {
   "product": "Br.C=C/C=C\\C=S",
   "reaction_energy": 14,
   "barrier": 50,
   "type": "loss of hydrogen bromide"
  },
  {
   "product": "CC1CC(Br)=CS1",
   "reaction_energy": -18,
   "barrier": 59
  },
  {
   "product": "C/C=C/C(Br)=C\\S",
   "reaction_energy": -2,
   "barrier": 60,
   "type": "[1,3] hydrogen shift"
  },
  {
   "product": "C#CC.S/C=C/Br",
   "reaction_energy": 40,
   "barrier": 63
  }
 ]
}

{
 "reactant": "C=C(C)/C(CC)=C(\\C)Cl",
 "reactions_kcal_mol": [
  {
   "product": "CCC1=C(C)CC1(C)Cl",
   "reaction_energy": 2,
   "barrier": 39,
   "type": "ring closure (ring of 4)"
  },
  {
   "product": "C=C(Cl)C(CC)=C(C)C",
   "reaction_energy": 2,
   "barrier": 41,
   "type": "[1,5] hydrogen shift"
  },
  {
   "product": "C=C.CC(C)=C=C(C)Cl",
   "reaction_energy": 39,
   "barrier": 68,
   "type": "loss of ethylene"
  }
 ]
}

{
 "reactant": "C=C1OC(F)(S)CC1=O",
 "reactions_kcal_mol": [
  {
   "product": "C=C1OC(=S)CC1=O.F",
   "reaction_energy": 6,
   "barrier": 40,
   "type": "loss of hydrogen fluoride"
  },
  {
   "product": "C=C(O)C(=O)CC(F)=S",
   "reaction_energy": 8,
   "barrier": 43
  },
  {
   "product": "CC(=O)C(=O)CC(F)=S",
   "reaction_energy": -1,
   "barrier": 46
  },
  {
   "product": "C=C1OC(S)=CC1=O.F",
   "reaction_energy": 8,
   "barrier": 51,
   "type": "loss of hydrogen fluoride"
  },
  {
   "product": "C=C(O)C(=C)OC(F)=S",
   "reaction_energy": 19,
   "barrier": 62
  },
  {
   "product": "C=C1O[C@]2(F)C[C@@]1(O)S2",
   "reaction_energy": 23,
   "barrier": 64
  },
  {
   "product": "C=C(F)C(=O)CC(=O)S",
   "reaction_energy": 0,
   "barrier": 66
  }
 ]
}

{
 "reactant": "C=C1OC(C)(C)CC=C1C",
 "reactions_kcal_mol": [
  {
   "product": "C=C(C)C/C=C(/C)C(C)=O",
   "reaction_energy": 9,
   "barrier": 52
  },
  {
   "product": "C=C(C)C/C=C(/C)C(=C)O",
   "reaction_energy": 19,
   "barrier": 68
  },
  {
   "product": "CC1=C(C)OC(C)(C)C=C1",
   "reaction_energy": 0,
   "barrier": 68,
   "type": "[1,5] hydrogen shift"
  },
  {
   "product": "C=C(O)/C(C)=C\\C=C(C)C",
   "reaction_energy": 14,
   "barrier": 72
  },
  {
   "product": "C=CC(C)C(=C)OC(=C)C",
   "reaction_energy": 30,
   "barrier": 80
  }
 ]
}

{
 "reactant": "CO[C@]1(Cl)CO[C@@H]2C[C@@H]21",
 "reactions_kcal_mol": [
  {
   "product": "COC1(Cl)COC=C1C",
   "reaction_energy": -13,
   "barrier": 73
  },
  {
   "product": "C=C1COCC1(Cl)OC",
   "reaction_energy": -5,
   "barrier": 74
  },
  {
   "product": "COC(Cl)(CO)C1C=C1",
   "reaction_energy": 33,
   "barrier": 78
  },
  {
   "product": "COC1(Cl)CC=COC1",
   "reaction_energy": -15,
   "barrier": 92
  }
 ]
}